Calculated start, saddle point and product (gas phase, no zero-point energy; from a machine-learned potential, ±1.3 kcal/mol)

COC(=S)[C@H]1C[C@H]1F → COC(F)CC=C=S

Reactant (Å):
C 1.16 -1.34 -1.73
O 0.33 -0.51 -0.90
C 0.92 0.19 0.06
S 2.53 0.25 0.34
C -0.06 0.92 0.89
C -1.47 1.17 0.40
C -1.24 0.20 1.49
F -1.41 -1.12 1.22
H 0.47 -1.85 -2.39
H 1.86 -0.72 -2.28
H 1.71 -2.04 -1.11
H 0.40 1.66 1.53
H -1.92 2.12 0.63
H -1.70 0.75 -0.57
H -1.52 0.44 2.50

Transition state (Å), 56 kcal/mol above it:
C 1.01 -1.61 -0.91
O 0.43 -0.76 0.09
C 1.12 0.41 0.44
S 2.78 0.45 0.52
C 0.23 1.44 0.64
C -1.19 1.29 0.16
C -1.52 -0.08 0.47
F -2.05 -0.88 -0.42
H 0.32 -2.44 -1.01
H 1.10 -1.07 -1.85
H 1.99 -1.94 -0.57
H 0.53 2.34 1.15
H -1.82 1.93 0.78
H -1.38 1.53 -0.89
H -1.51 -0.47 1.48

Product (Å), at 3 kcal/mol:
C 0.38 -1.35 -1.20
O 0.21 -1.35 0.21
C 1.55 1.15 0.92
S 2.90 0.61 1.49
C 0.43 1.64 0.45
C -0.83 0.87 0.16
C -0.81 -0.55 0.68
F -2.04 -1.11 0.32
H -0.57 -1.52 -1.71
H 0.83 -0.42 -1.54
H 1.06 -2.17 -1.42
H 0.42 2.71 0.25
H -1.68 1.37 0.63
H -1.04 0.86 -0.91
H -0.74 -0.59 1.76

Changing bonds at start, saddle and product (Å; atoms numbered as listed): O2-C3 1.33, 1.40, 2.93; C5-C7 1.51, 2.32, 2.53; O2-C7 2.94, 2.10, 1.37